Computed reactions, easiest found (gas phase, electronic energies; products in contact; machine-learned potential, ±2 kJ/mol)

reaction, barrier, reaction energy (kJ/mol)
CC(=O)CC(Br)C[O-] -> C=C([O-])CC(Br)CO | 25 | -56
CC(=O)CC(Br)C[O-] -> CC(=O)/C=C/CO.[Br-] | 42 | -153
CC(=O)CC(Br)C[O-] -> CC(=O)C[C-](Br)CO | 137 | 65